Substituent effects on [R]C=CN(C)C with hydroxide (hydrogen transfer between molecules), calculated (electronic energies, gas phase; relative to the pair in contact; products in contact; lowest routes found; from a machine-learned potential)

R = 4-nitrophenyl: CN(C)/C=C/c1ccc([N+](=O)[O-])cc1.[OH-] → C[N+](C)=C=Cc1ccc(N([O-])[O-])cc1.O

| R | barrier (kcal/mol) | reaction energy (kcal/mol) |
|---|---|---|
| trifluoromethyl | 5.0 ± 0.7 | 2.3 ± 0.7 |
| chloro | 5.0 ± 0.5 | 2.1 ± 0.5 |
| 4-nitrophenyl | 5.7 ± 1.1 | 2.8 ± 1.1 |
| 2-oxopropyl | 7.3 ± 0.7 | 6.3 ± 0.7 |
| vinyl | 8.0 ± 0.6 | 6.7 ± 0.6 |
| cyanomethyl | 8.1 ± 0.6 | 6.9 ± 0.7 |
| phenyl | 8.3 ± 0.8 | 7.0 ± 0.8 |
| oxiranyl | 10.0 ± 0.6 | 9.1 ± 0.7 |
| methoxycarbonyl | 10.0 ± 0.7 | 5.8 ± 0.7 |
| isopropyl | 10.7 ± 0.7 | 10.0 ± 0.7 |